Loss of water, calculated (gas phase, electronic energies; products apart; closed-shell steps only; from a machine-learned potential)

(reaction energy; kcal/mol)
COC1(O)CBCC1 | COC1=CBCC1.O | 3.7 ± 0.6
C/C=C1\B[C@@H](C)[C@@]1(N)O | C/C=C1\BC(C)C1=N.O | 10.1 ± 0.6
O=C(O)C(=O)CCO | C=CC(=O)C(=O)O.O | 12.5 ± 0.3
CC(C)=C(CN)SO | C=C(C)C(=S)CN.O | 3.0 ± 0.6
CCN[C@@H](O)[C@@H](C)Br | CC/N=C\C(C)Br.O | 16.0 ± 0.6
O=C(O)C(=O)CO | O.O=C1COC1=O | 24.3 ± 0.3
CC1(O)CCCN1O | CC1=CCCN1O.O | 16.8 ± 0.6
CCN[C@@H](O)[C@@H](C)Br | CCN/C=C(\C)Br.O | 17.7 ± 0.6
CC/C(Br)=C(/C)CCO | C=C/C(C)=C(/Br)CC.O | 9.5 ± 0.6
C/C(=C(/[SiH2]S)N(C)O)C(O)F | CC(=C\F)/C(=[SiH]\S)N(C)O.O | 37.8 ± 0.8
C[C@@]1(O)CSN[C@H](S)C1 | CC1=CC(S)NSC1.O | 15.3 ± 0.6
CSC[Si](C)(O)OCCO | C=CO[Si](C)(O)CSC.O | 10.9 ± 0.7
CC[C@@](C)(O)[C@@H]1NO[C@H]1N | CC/C(C)=C1/NOC1N.O | 16.2 ± 0.7
CC[C@@H](O)[C@H](F)[C@H](C)CF | CC/C=C(/F)C(C)CF.O | 14.4 ± 0.7
O=C(O)C(=O)CCF | O.O=C1CC(F)C1=O | 40.0 ± 0.6